Computed reactions, easiest found (gas phase, no zero-point energy; reactants and products apart; machine-learned potential, ±0.7 kcal/mol)

**C/C(N)=C(/N)CC(C)O[SiH3]**

| product | barrier (kcal/mol) | reaction energy (kcal/mol) | kind |
|---|---|---|---|
| C[C@@H]1C[C@](N)([C@@H](C)N)[SiH2]O1 | 43 | -12 |  |
| C/C=C/C(N)=C(\C)N.O[SiH3] | 66 | 12 |  |
| C=C([NH3+])[C-](N)CC(C)O[SiH3] | 74 | 57 | [1,3] hydrogen shift |

**CCOC1C=C1.S=C=C1C2=[C-][S+]12**

| product | barrier (kcal/mol) | reaction energy (kcal/mol) | kind |
|---|---|---|---|
| CCO[C@H]1[C@@H]2[C@H]1[C@@]21[C]SC1=C=S | -1 | -69 |  |
| CCOC1(C2[C]SC2=C=S)C=C1 | 8 | -58 |  |

**CC(=O)NN.SNNCCl**

| product | barrier (kcal/mol) | reaction energy (kcal/mol) | kind |
|---|---|---|---|
| CC(=O)SNNCCl.NN | 39 | 12 |  |
| CC(O)(NN)N(CCl)NS | 41 | 5 | addition |
| CC(O)(NN)N(S)NCCl | 46 | 7 | addition |